Computed reactions, easiest found (gas phase, no zero-point energy; relative to separate molecules; products apart, ions in contact; machine-learned potential)

C=COC=C=S.CC1=C(Cl)ON1

| product | reaction energy (kcal/mol) | barrier (kcal/mol) | kind |
|---|---|---|---|
| C=CO/C=C(\[S-])C1(Cl)O[NH+]=C1C | 0.0 ± 2.2 | 13.8 ± 0.8 | addition |
| C=COCC#[S+].CC1=C(Cl)O[N-]1 | 25.3 ± 2.2 | 37.3 ± 2.2 | hydrogen transfer between molecules |

C/C(Cl)=N/C12CN1C2

| product | reaction energy (kcal/mol) | barrier (kcal/mol) | kind |
|---|---|---|---|
| C=NC(=C)/N=C(/C)Cl | -26.2 ± 0.6 | 39.8 ± 0.6 |  |
| C=C(Cl)NC12CN1C2 | 10.4 ± 0.6 | 71.9 ± 0.6 | [1,3] hydrogen shift |
| CC1(Cl)CN2CC2=N1 | 4.2 ± 0.6 | 76.6 ± 0.6 | [1,3] shift of a group |

CCc1c[nH]nn1.O=C[SiH2]Cl

| product | reaction energy (kcal/mol) | barrier (kcal/mol) | kind |
|---|---|---|---|
| CCC1=NN2N[C@@H]1O[C@@H]2[SiH2]Cl | 19.4 ± 0.8 | 32.8 ± 0.8 | [4+2] cycloaddition |
| C/C=C1/N=NNC1OC[SiH2]Cl | 7.7 ± 0.8 | 39.5 ± 0.8 | addition |
| CCC1=NN([SiH](Cl)C=O)NC1 | -9.9 ± 0.8 | 40.4 ± 0.8 | addition |
| CCC1=NNN[C@@H]1[Si@H](Cl)C=O | 4.8 ± 0.8 | 46.2 ± 0.8 | addition |
| CCC1=NNN[C@@H]1[Si@@H](Cl)C=O | 5.8 ± 0.8 | 49.6 ± 0.8 | addition |
| CCc1cn([SiH2]Cl)nn1.[C-]#[O+].[H][H] | -11.7 ± 0.8 | 57.3 ± 0.8 | loss of hydrogen |

NCC(/C=C/F)=C(\F)Cl

| product | reaction energy (kcal/mol) | barrier (kcal/mol) | kind |
|---|---|---|---|
| NCC1=C[C@@H](F)[C@@]1(F)Cl | 2.5 ± 0.6 | 39.1 ± 0.6 | ring closure (ring of 4) |
| C=N.FCC=C=C(F)Cl | 44.3 ± 0.6 | 69.7 ± 0.6 |  |
| C#C/C(CN)=C(/F)Cl.F | 24.7 ± 0.6 | 76.4 ± 0.6 | loss of hydrogen fluoride |

CCNC(=S)CCN

| product | reaction energy (kcal/mol) | barrier (kcal/mol) | kind |
|---|---|---|---|
| CC/N=C(/S)CCN | 16.5 ± 0.6 | 42.1 ± 0.6 | [1,3] hydrogen shift |
| C=C(S)NCC.C=N | 43.3 ± 0.6 | 51.4 ± 0.6 |  |
| CCN/C([S-])=C/C[NH3+] | 27.3 ± 0.6 | 53.2 ± 0.6 | [1,3] hydrogen shift |
| CCN/C(S)=C/CN | 21.9 ± 0.6 | 65.2 ± 0.6 | [1,3] hydrogen shift |
| C=C.N=C(S)CCN | 37.1 ± 0.6 | 65.2 ± 0.6 | loss of ethylene |
| CC=N.NCCC=S | 38.7 ± 0.6 | 81.4 ± 0.6 |  |
| C=C.NCCC(N)=S | 23.2 ± 0.6 | 92.2 ± 0.6 | loss of ethylene |
| CCN.CCN=C=S | 19.2 ± 0.6 | 93.2 ± 0.6 |  |

CCOCC(C)(Cl)[SiH2]N

| product | reaction energy (kcal/mol) | barrier (kcal/mol) | kind |
|---|---|---|---|
| CCOC[C@@H](C)[Si@@H](N)Cl | -39.5 ± 0.6 | 44.7 ± 0.6 |  |
| CCO/C=C(\C)[SiH2]N.Cl | 13.3 ± 0.6 | 51.0 ± 0.6 | loss of hydrogen chloride |
| C=C(COCC)[SiH2]N.Cl | 21.1 ± 0.6 | 51.8 ± 0.6 | loss of hydrogen chloride |
| CC(C)(Cl)[SiH2]N.CC=O | 3.3 ± 0.6 | 84.7 ± 0.6 | loss of acetaldehyde |

C[C@@H]1C(=O)[C@](C)([SiH3])[C@H]1O

| product | reaction energy (kcal/mol) | barrier (kcal/mol) | kind |
|---|---|---|---|
| C/C([SiH3])=C(\O)C(C)C=O | -2.2 ± 0.6 | 36.9 ± 0.6 |  |
| C/C=C/O.CC([SiH3])=C=O | 18.6 ± 0.6 | 45.2 ± 0.6 | retro-[2+2] cycloaddition |
| CC(=[SiH2])[C@@H](O)[C@H](C)C=O | 23.8 ± 0.6 | 59.8 ± 0.7 |  |
| C[C@H]([SiH3])C(=O)[C@@H](C)C=O | -10.5 ± 0.6 | 76.2 ± 0.7 |  |
| CC1=C(O)[C@](C)([SiH3])[C@H]1O | 11.8 ± 0.6 | 78.3 ± 0.6 |  |
| CCC(=O)C(C)([SiH3])C=O | -12.1 ± 0.6 | 78.7 ± 0.7 |  |

CC(C)C(F)NCO

| product | reaction energy (kcal/mol) | barrier (kcal/mol) | kind |
|---|---|---|---|
| CC(C)/C=N/CO.F | 17.6 ± 0.6 | 45.2 ± 0.6 | loss of hydrogen fluoride |
| C=O.CC(C)C(N)F | 18.6 ± 0.6 | 48.3 ± 0.6 | loss of formaldehyde |
| C=NC(F)C(C)C.O | 15.9 ± 0.6 | 63.4 ± 0.6 | loss of water |

O=CC1CCC1.S=CCCCl

| product | reaction energy (kcal/mol) | barrier (kcal/mol) | kind |
|---|---|---|---|
| OC(S/C=C/CCl)C1CCC1 | -15.1 ± 0.8 | 23.7 ± 0.8 | addition |

C[C@@H](O)[C@@H](F)C(=O)S

| product | reaction energy (kcal/mol) | barrier (kcal/mol) | kind |
|---|---|---|---|
| C[C@@H](O)[C@@H](F)C(O)=S | 3.8 ± 0.6 | 33.1 ± 0.6 | [1,3] hydrogen shift |
| C[C@H]1O[C@](O)(S)[C@@H]1F | 18.2 ± 0.6 | 55.4 ± 0.6 |  |
| C[C@H]1OC(=O)[C@@H]1F.S | 18.1 ± 0.6 | 57.4 ± 0.6 | loss of hydrogen sulfide |
| C=CO.O/C(S)=C/F | 48.0 ± 0.6 | 64.3 ± 0.6 |  |
| C/C=C(\F)C(=O)S.O | 11.4 ± 0.6 | 66.2 ± 0.6 | loss of water |
| C/C(O)=C/C(=O)S.F | -5.9 ± 0.6 | 66.5 ± 0.6 | loss of hydrogen fluoride |
| C=CC(F)C(=O)S.O | 16.7 ± 0.6 | 75.0 ± 0.6 | loss of water |

C=NC(=O)C(C=O)=C(C)C

| product | reaction energy (kcal/mol) | barrier (kcal/mol) | kind |
|---|---|---|---|
| C=NC(=O)/C(=C/O)C(=C)C | 2.1 ± 0.7 | 26.0 ± 0.7 | [1,5] hydrogen shift |
| C=[NH+]C(=O)/C(=C\[O-])C(=C)C | 25.1 ± 0.7 | 38.3 ± 0.7 | [1,5] hydrogen shift |
| CC(C)=C=C=O.CN=C=O | 21.1 ± 0.7 | 47.5 ± 0.7 |  |
| C=NC(=O)C1=COCC1C | -4.1 ± 0.7 | 65.3 ± 2.1 |  |

C/N=C\CF.C=C1CC(F)C1

| product | reaction energy (kcal/mol) | barrier (kcal/mol) | kind |
|---|---|---|---|
| C=N[C@@H](CF)C[C@H]1C[C@@H](F)C1 | -28.2 ± 0.8 | 31.8 ± 0.8 | addition |
| C=N[C@@H](CF)C[C@H]1C[C@H](F)C1 | -26.7 ± 0.8 | 32.1 ± 0.8 | addition |
| C=N[C@@H](CF)[C@]1(C)C[C@H](F)C1 | -31.0 ± 0.8 | 33.0 ± 0.8 | addition |